Calculated reactions (electronic energies, gas phase; relative to separate molecules; closed-shell steps only)

reactant: CC(C)/C([N:3](C)[CH2:2][CH3:1])=[CH:4]/O
product: CC(C)/C(=[N:3]\C)[CH2:4]O.[CH2:1]=[CH2:2]
bonds: broken C1–H5, C2–N3; formed C4–H5
barrier: 252 ± 3 kJ/mol

reactant: CC(C)/C([N:3](C)[CH2:2][CH3:1])=[CH:4]/O
product: CC(C)/C(=[N:3]/C)[CH2:4]O.[CH2:1]=[CH2:2]
bonds: broken C1–H5, C2–N3; formed C4–H5
barrier: 267 ± 3 kJ/mol

reactant: C/C=C/P(O)[CH:1]([NH2:2])[O:3]C
product: C/C=C/P(O)[CH:1]=[NH:2].C[OH:3]
bonds: broken C1–O3, N2–H4; formed O3–H4
barrier: 237 ± 3 kJ/mol

reactant: C/C=[CH:1]/[P:2](C(N)OC)[OH:3]
product: CC=[CH2:1].COC(N)[P:2]=[O:3]
bonds: broken C1–P2, O3–H4; formed C1–H4
barrier: 259 ± 3 kJ/mol

reactant: C/C=[CH:1]/[P:2](C(N)OC)[OH:3]
product: CC=[C:1]=[P:2]C(N)OC.[OH2:3]
bonds: broken C1–H4, P2–O3; formed O3–H4
barrier: 290 ± 3 kJ/mol

reactant: COC(N)P(/[CH:2]=[CH:1]/C)[OH:3]
product: CO[C@@H](N)P1[C@H:2]([CH2:1]C)[O:3]1
bonds: broken O3–H4; formed C1–H4, C2–O3
barrier: 292 ± 3 kJ/mol

reactant: C/C=C/[P:1](O)[CH:2](OC)[NH2:3]
product: C/C=C/[PH:1]O.CO[CH:2]=[NH:3]
bonds: broken P1–C2, N3–H4; formed P1–H4
barrier: 353 ± 3 kJ/mol

reactant: C[N:1]([OH:2])[SiH2:3]CS
product: C[NH:1][SiH:3](CS)[OH:2]
bonds: broken N1–O2, Si3–H4; formed N1–H4, O2–Si3
barrier: 172 ± 2 kJ/mol

reactant: CN([OH:1])[SiH2:2]CS
product: CN1[O:1][SiH:2]1CS.[H:3][H:4]
bonds: broken O1–H3, Si2–H4; formed O1–Si2, H3–H4
barrier: 239 ± 2 kJ/mol

reactant: SC[SiH2][N:2]([CH3:1])[OH:3]
product: SC[SiH2][N:2]=[CH2:1].[OH2:3]
bonds: broken C1–H4, N2–O3; formed O3–H4
barrier: 243 ± 2 kJ/mol

reactant: CN(O)[SiH2:1][CH2:2][SH:3]
product: CN(O)[SiH3:1].[CH2:2]=[S:3]
bonds: broken Si1–C2, S3–H4; formed Si1–H4
barrier: 273 ± 2 kJ/mol

reactant: C[N:1]([OH:2])[SiH2:3]CS
product: C/[N:1]=[SiH:3]\CS.[OH2:2]
bonds: broken N1–O2, Si3–H4; formed O2–H4
barrier: 285 ± 2 kJ/mol

reactant: CN(O)[SiH2:1][CH2:2][SH:3]
product: CN(O)[SiH:1]=[CH2:2].[SH2:3]
bonds: broken Si1–H4, C2–S3; formed S3–H4
barrier: 319 ± 9 kJ/mol

reactant: CCC(C)(C[C:2](CC)=[CH2:1])[SiH3:3]
product: CC[C@@]1(C)C[C@H:2](CC)[CH2:1][SiH2:3]1
bonds: broken Si3–H4; formed C1–Si3, C2–H4
barrier: 226 ± 3 kJ/mol

reactant: CCC(=[CH2:1])[CH2:2][C:3](C)(CC)[SiH3:4]
product: CCC([CH3:1])=[CH2:2].CC[C:3](C)=[SiH2:4]
bonds: broken C2–C3, Si4–H5; formed C1–H5
barrier: 287 ± 3 kJ/mol

reactant: C=C(CC)C[C:1](C)([SiH3:2])[CH2:3]C
product: C=C(CC)C/[C:1](C)=[CH:3]/C.[SiH4:2]
bonds: broken C1–Si2, C3–H4; formed Si2–H4
barrier: 323 ± 3 kJ/mol

reactant: CCC([SiH3])(C[C:2](CC)=[CH2:1])[CH3:3]
product: CC[C@]1([SiH3])C[C@H:2](CC)[CH2:1][CH2:3]1
bonds: broken C3–H4; formed C1–C3, C2–H4
barrier: 435 ± 3 kJ/mol

reactant: CC/C([NH:3][N:2]=[CH2:1])=[CH:4]\N
product: CCC(=[NH:3])[CH2:4]N.[CH:1]#[N:2]
bonds: broken C1–H5, N2–N3; formed C4–H5
barrier: 137 ± 2 kJ/mol

reactant: C=N[NH:1]/C(CC)=[CH:2]/N
product: C=N/[N:1]=C(\CC)[CH2:2]N
bonds: broken N1–H3; formed C2–H3
barrier: 240 ± 2 kJ/mol

reactant: CC/C(=C\N)[NH:2]N=[CH2:1]
product: CCC(=C\N)/[N:2]=N/[CH3:1]
bonds: broken N2–H3; formed C1–H3
barrier: 247 ± 2 kJ/mol

reactant: C=NN/C(=C/[NH2:1])[CH2:2][CH3:3]
product: C=NNC(C=[NH:1])=[CH2:2].[CH4:3]
bonds: broken N1–H4, C2–C3; formed C3–H4
barrier: 295 ± 2 kJ/mol

reactant: CC/C(=C\N)N[N:2]=[CH2:1]
product: CC/C(=C\N)N[NH:2][CH:1]
bonds: broken C1–H3; formed N2–H3
barrier: 343 ± 2 kJ/mol

reactant: F[C@:1]12[CH2:2][C@@:3]1(S)[O:4]2
product: F[C:1]([C:3](S)=[CH2:2])=[O:4]
bonds: broken C1–C2, C3–O4
barrier: 15 ± 2 kJ/mol

reactant: F[C@:1]12C[C@@:2]1(S)[O:3]2
product: F[C:1](C[C:2]S)=[O:3]
bonds: broken C1–C2, C2–O3
barrier: 31 ± 2 kJ/mol

reactant: F[C@:1]12[CH2:2][C@@:3]1(S)[O:4]2
product: F[C:1](=[CH2:2])[C:3](S)=[O:4]
bonds: broken C1–O4, C2–C3
barrier: 85 ± 2 kJ/mol

reactant: C=C=CC1=[N:1][N:2]1[SH:3]
product: C=C=CC(=[NH:1])[N:2]=[S:3]
bonds: broken N1–N2, S3–H4; formed N1–H4
barrier: 183 ± 2 kJ/mol

reactant: S[N:3]1C(C=C=[CH2:1])=[N:2]1
product: [SH+]=[N:3]/C(=C/C#[CH:1])[NH-:2]
bonds: broken C1–H4, N2–N3; formed N2–H4
barrier: 194 ± 9 kJ/mol

reactant: C#COC(=[CH2:1])[P:2](C)[CH2:3][NH:4]N
product: C#CO/C([CH3:1])=[P:2]\C.N[N:4]=[CH2:3]
bonds: broken P2–C3, N4–H5; formed C1–H5
barrier: 157 ± 3 kJ/mol

reactant: CP(CNN)[C:3]([O:2]C#[CH:1])=[CH2:4]
product: C(=[CH2:1])=[O:2].CP(CNN)[C:3]#[CH:4]
bonds: broken O2–C3, C4–H5; formed C1–H5
barrier: 168 ± 3 kJ/mol

reactant: C#COC(=C)P(C)[CH2:1][NH:2][NH2:3]
product: C#COC(=C)P(C)[CH:1]=[NH:2].[NH3:3]
bonds: broken C1–H4, N2–N3; formed N3–H4
barrier: 259 ± 3 kJ/mol

reactant: C#CO[C:1](P(C)CN[NH2:3])=[CH2:2]
product: C#CO[CH:1]1P(C)CN[NH:3][CH2:2]1
bonds: broken N3–H4; formed C1–H4, C2–N3
barrier: 396 ± 9 kJ/mol

reactant: C[C@@:1]12C[C@@H:2]1[O:3][C@@H:4]2C=O
product: C/[C:1](C[CH:2]=[O:3])=[CH:4]/C=O
bonds: broken C1–C2, O3–C4
barrier: 162 ± 8 kJ/mol

reactant: COC(CC[BH2:1])=[C:2]=[O:3]
product: COC1=[CH:2][O:3][BH:1]CC1
bonds: broken B1–H4; formed B1–O3, C2–H4
barrier: 139 ± 2 kJ/mol

reactant: CC(C)(C=O)[C:1]1([OH:2])C(=N)C[O:3]1
product: CC(C)(C=O)[C:1](C(=N)C[OH:3])=[O:2]
bonds: broken C1–O3, O2–H4; formed O3–H4
barrier: 167 ± 3 kJ/mol

reactant: CC(C)(C1(O)OCC1=[NH:3])[CH:1]=[O:2]
product: CC1(C)[C@]2(O)OCC2=[N:3][C@@H:1]1[OH:2]
bonds: broken N3–H4; formed C1–N3, O2–H4
barrier: 233 ± 3 kJ/mol

reactant: CC(C)(C=O)C1([OH:1])OC[C:2]1=[NH:3]
product: CC(C)(C=O)[C@]12OC[C@@:2]1([NH2:3])[O:1]2
bonds: broken O1–H4; formed O1–C2, N3–H4
barrier: 321 ± 3 kJ/mol

reactant: CC(C)(C=O)[C:1]1(O)OC[C:2]1=[NH:3]
product: CC(C)(C=O)[CH:1](O)OC[C:2]#[N:3]
bonds: broken C1–C2, N3–H4; formed C1–H4
barrier: 356 ± 3 kJ/mol

reactant: CC(C)(C=O)C1(O)O[CH2:1][C:2]1=[NH:3]
product: CC(C)(C=O)C(O)(O[CH3:1])[C:2]#[N:3]
bonds: broken C1–C2, N3–H4; formed C1–H4
barrier: 361 ± 3 kJ/mol

reactant: N[C@H]1O[C@H]1[C:2]#[CH:1].OC(O)C([CH3:3])=[O:4]
product: N[C@H]1O[C@H]1/[CH:2]=[CH:1]/[O:4]C(C(O)O)=[CH2:3]
bonds: broken C3–H5; formed C1–O4, C2–H5
barrier: 186 ± 4 kJ/mol

reactant: C#C[C@@H]1[O:1][C@@H:2]1N.C[C:3](=O)[CH:4](O)O
product: C#C[C@H]([O:1][C:3](C)=O)[C@@H:2](N)[CH:4](O)O
bonds: broken O1–C2, C3–C4; formed O1–C3, C2–C4
barrier: 203 ± 4 kJ/mol

reactant: N[C@H]1O[C@H]1[C:2]#[CH:1].O=[C:4](C(O)O)[CH3:3]
product: N[C@H]1O[C@H]1/[C:2](=[CH:1]/[C:4](=O)C(O)O)[CH3:3]
bonds: broken C3–C4; formed C1–C4, C2–C3
barrier: 286 ± 4 kJ/mol

reactant: C#C[C@@H]1O[C@@H]1[NH2:1].O=[C:3](C(O)O)[CH3:2]
product: C#C[C@@H]1O[C@@H]1[NH:1][C:3](=O)C(O)O.[CH4:2]
bonds: broken N1–H4, C2–C3; formed N1–C3, H4–C2
barrier: 286 ± 4 kJ/mol